Calculated relative energies of isomers, kJ/mol (gas phase, no zero-point energy; best shapes found; from a machine-learned potential, ±3 kJ/mol)

C=C1C=CC/C1=N\S < CC1=CC=C/C1=N\S < SN1CC2=C1CC=C2
0, 2, 178

---

CSc1ccc(S)cc1 < CSC1=CCC(=S)C=C1 < S[C@H]1C=C[C@@]2(C=C1)CS2
0, 97, 109

---

OCc1ccc(S)cc1 < OC=C1C=CC(S)C=C1 < OCC1=CCC(=S)C=C1 < SC1=CCC2(C=C1)CO2
0, 93, 96, 175

---

CC1=N[C@H]2CS[C@]1(C)C2 < CC1=CC(CS)N=C1C < CC1=C[C@@H]2CS[C@@]1(C)N2 < CC1=C(C)NC(C=S)C1
0, 36, 45, 80

---

C/[O+]=C(\O)CC(F)F < C[OH+]C(=O)CC(F)F < C[O+]1[C@@H](F)C[C@@]1(O)F
0, 70, 111

---

CC(C)C(C)C(=O)/C=C/O < CC(C)C(C)/C(O)=C\C=O < CC(C)C(C)C(O)=C=CO
0, 2, 117